Lowest calculated barriers found (gas phase, no zero-point energy; reactants and products apart; closed-shell steps only; machine-learned potential, ±3 kJ/mol)

CP(C)C.N#CCO

| product | barrier (kJ/mol) | reaction energy (kJ/mol) |
|---|---|---|
| C[PH](C)(C)OCC#N | 99 | 28 |
| C[PH](C)(C)N=C=CO | 173 | 164 |
| C.CP(C)OCC#N | 306 | -43 |

CC(=O)OCC#N.c1ccoc1

| product | barrier (kJ/mol) | reaction energy (kJ/mol) |
|---|---|---|
| CC(=O)OCC1=N[C@H]2C=C[C@@H]1O2 | 131 | 45 |
| CC(=O)OC=C=NC1C=COC1 | 216 | 112 |
| CC(=O)OC=C=NC1CC=CO1 | 228 | 96 |
| CC(=O)O[C@H](C#N)[C@@H]1C=CCO1 | 259 | -24 |
| CC(=O)O[C@H]1C=CO[C@@H]1CC#N | 300 | -69 |
| CC(=O)OCC(=N)C1C=C=CO1 | 382 | 248 |

N#CCc1ccc(C(F)(F)F)cc1.NO

| product | barrier (kJ/mol) | reaction energy (kJ/mol) |
|---|---|---|
| N=C(Cc1ccc(C(F)(F)F)cc1)NO | 215 | -55 |
| N#CCC1=CC=C(C(F)(F)F)CC1NO | 250 | 45 |

C/C=C/[C@H]([C@H](C)N)[C@H](F)S

| product | barrier (kJ/mol) | reaction energy (kJ/mol) |
|---|---|---|
| C/C=C/[C@@H](C=S)[C@H](C)N.F | 201 | 47 |
| C[C@H]1C[C@H]([C@H](C)N)[C@H](F)S1 | 240 | -78 |
| C/C=C/C(=C\F)C(C)N.S | 300 | 76 |

N#CCC1CCC1.NO

| product | barrier (kJ/mol) | reaction energy (kJ/mol) |
|---|---|---|
| N=C(CC1CCC1)ON | 216 | -39 |

CC(Cl)=C=O.F[C@H]1C[C@H]1CP

| product | barrier (kJ/mol) | reaction energy (kJ/mol) |
|---|---|---|
| C[C@](Cl)(C=O)PC[C@@H]1C[C@@H]1F | 141 | -138 |